[1,2] shift of a group, calculated barrier (electronic energies, gas phase; closed-shell steps only)

barrier in kJ/mol
N=C1CBC(=O)C1=O → N=C1C[BH-](C#[O+])C1=O: 53 ± 2
COCC(S)C=[OH+] → COCC(O)C=[SH+]: 86 ± 2
COCC(S)C=[OH+] → COC[SH+]/C=C\O: 97 ± 2
COC1CSO1 → COC1CS1=O: 166 ± 9
F[C@H]1COC[C@](F)([C@H](S)Br)C1 → FC1COCC(F)([CH-][SH+]Br)C1: 183 ± 9
Cl[C@H]1C[C@H]2SC[C@@H]1S2 → ClC1C[CH-][S+]2SCC12: 241 ± 9
CS/[N+](C)=P(=C/[O-])/SN → CN=P(C=O)(SC)SN: 247 ± 9
N[C@H]1PCC[C@@H]1CO → N[PH]1=CC(CO)CC1: 327 ± 2